Easiest reactions found, calculated (gas phase, electronic energies; reactants and products apart; closed-shell steps only; ±0.7 kcal/mol)

reaction, barrier, reaction energy (kcal/mol)
C#CC(CO)OP(=O)(O)O>>C#CC1COP(O)(O)(O)O1,26.1,8.1
C#CC(CO)OP(=O)(O)O>>C#C/C=C\O.O=P(O)(O)O,50.5,6.7
C#CC(CO)OP(=O)(O)O>>C#CC1COP(=O)(O)O1.O,55.3,12.9
C#CC(CO)OP(=O)(O)O>>C=C1OP(=O)(O)OC1CO,60.7,-20.1
CC1CCCS1.O=C(O)C#CF>>C[C@@H]1CC[C@H](C(F)=C=C(O)O)S1,55.8,-21.4
CC1CCCS1.O=C(O)C#CF>>C[C@@H]1SCC[C@@H]1C(F)=C=C(O)O,56.1,-20.1
CC1CCCS1.O=C(O)C#CF>>C[C@@H]1CC[C@@H](C(F)=C=C(O)O)S1,56.6,-20.0
CC1CCCS1.O=C(O)C#CF>>C[C@@H]1C[C@H](C(F)=C=C(O)O)CS1,58.4,-22.8
CC(=S)C(C)(N)N>>C[C@]1(N)N[C@@]1(C)S,43.4,13.6
CC(=S)C(C)(N)N>>CC(=N)C(C)=S.N,60.4,10.3
C=NOCN.O=C1CS1>>C=NOC(N)C(=O)CS,45.9,-24.9